Calculated barriers (electronic energies, gas phase; ±1.5 kJ/mol)

# BrC1=CCN1
* C=CC(=N)Br, barrier 117 kJ/mol
* BrC1=[NH+][CH-]C1, barrier 235 kJ/mol
* Br[C@H]1[C@H]2CN12, barrier 309 kJ/mol
* BrC1=CC=N1.[H][H], barrier 357 kJ/mol